Easiest reactions found, calculated (electronic energies, gas phase; products apart; ±0.02 eV)

reactant: C=C(CO)OPC
product: CPCC(=O)CO
barrier: 2.01 eV
reaction energy: -0.37 eV

reactant: C=C(CO)OPC
product: C=P.CC(=O)CO
barrier: 2.08 eV
reaction energy: 0.87 eV

reactant: C=C(CO)OPC
product: CPOC1(C)CO1
barrier: 2.69 eV
reaction energy: 0.26 eV